Isomers by computed energy, kJ/mol (electronic energies, gas phase; best shapes found; from a machine-learned potential, ±4 kJ/mol)

C=C1C(=O)C(C)CB(C=O)N1C  0
C=C1C(=O)CC(C)B(C=O)N1C  10
CC1C[B-]1(C=O)[N+]1(C)CC1=C=O  360